Isomers by computed energy, kcal/mol (electronic energies, gas phase; best shapes found; machine-learned potential)

| isomer | energy |
|---|---|
| O=C[C@@H]1N[C@H]1F | 0.0 |
| O=C[C@@H]1N[C@@H]1F | 2.3 ± 0.5 |
| FC1C=CNO1 | 16.3 ± 0.5 |
| FC1C=CON1 | 17.6 ± 0.5 |

| isomer | energy |
|---|---|
| Cc1cn(C)nc1S | 0.0 |
| Cc1cn(C)[nH]c1=S | 8.6 ± 0.6 |
| CC1C=[N+](C)N=C1[S-] | 25.3 ± 0.6 |
| [CH2-][n+]1cc(C)c(S)[nH]1 | 54.6 ± 0.6 |
| CC1=[C-][NH+](C)N=C1S | 64.3 ± 0.6 |

| isomer | energy |
|---|---|
| CCOC(=O)C(C)(S)N=S | 0.0 |
| C[C@@]1(N=S)OCC[C@@]1(O)S | 9.6 ± 2.1 |
| C/C(S)=[N+](\[S-])C1(O)CCO1 | 10.6 ± 2.1 |
| CC(S)(N=S)C(=O)CCO | 10.7 ± 2.1 |
| C[C@@](S)(N=S)[C@]1(O)CCO1 | 19.4 ± 2.1 |
| C[C@@]1([C@]2(O)CCO2)SN1S | 22.9 ± 2.1 |
| C[C@@]([S-])([NH+]=S)[C@]1(O)CCO1 | 26.8 ± 2.1 |

| isomer | energy |
|---|---|
| C/C=N/C=C=O | 0.0 |
| CC1N=CC1=O | 0.9 ± 0.4 |
| CC1=NC1C=O | 10.2 ± 0.4 |
| CC1[NH+]=C=C1[O-] | 36.8 ± 0.4 |
| CC1=C(O)C=N1 | 43.3 ± 0.4 |
| C[C@@H]1N2[C][C@@]12O | 60.0 ± 0.4 |
| C[C@@H]1N2[C][C@]12O | 61.1 ± 0.4 |

| isomer | energy |
|---|---|
| C/C=C/C(C)(C)N | 0.0 |
| CC[C@@H]1C[C@]1(C)N | 7.4 ± 0.5 |
| CCC1NC1(C)C | 9.0 ± 0.5 |
| C/C=[C-]/C(C)(C)[NH3+] | 69.7 ± 0.5 |

| isomer | energy |
|---|---|
| C=C(C)CC(C)=C=O | 0.0 |
| C=C(C)COC#CC | 37.4 ± 0.3 |
| C=C(C)/C=[O+]/[C-]=C/C | 69.9 ± 2.0 |